Addition, calculated barrier and reaction energy (gas phase, no zero-point energy; relative to separate molecules; closed-shell steps only; ±0.8 kcal/mol)

barrier, reaction energy in kcal/mol
CCNC(=N)N.PC1CCN=N1>>CCNC(N)(N)N1N=CCC1P  33  -8
BO.COCOS(C)(=O)=O>>BOS(C)(=O)(O)OCOC  40  39
C/C(N)=C(\O)P.CC(O)SCO>>C[C@@H](O)SCO[C@@](O)(P)[C@@H](C)N  47  -15
C=CO.CS(=O)(=O)OCc1ccccc1>>C=S(=O)(OCc1ccccc1)OC(C)O  53  24
C=P.COS(C)(=O)=O>>C=PO[SH](C)(=O)OC  53  41
C=C=C(P)C=C.NN(CO)CF>>C=C/C(P)=C\COCN(N)CF  59  -20